Computed reactions and barriers (gas phase, no zero-point energy; relative to separate molecules; products apart, ions in contact; ±0.8 kcal/mol)

C1N[N:1]2CC12.N#C[O:2][CH:3](F)[NH2:4]>>C1N[NH+:1]2CC12.F[CH:3]=[NH:4].N#C[O-:2]
broken O2–C3, N4–H5; formed N1–H5
ΔE = -8.0 kcal/mol, barrier 1.3 kcal/mol

CN(C)[CH:4]=[CH2:3].CSC(=O)[CH2:1]C#[N:2]>>CSC(=O)[CH:1]=C=[N:2][CH:4](N(C)C)[CH3:3]
broken C1–H5; formed N2–C4, H5–C3
ΔE = -1.2 kcal/mol, barrier 16.6 kcal/mol

CN(C)[CH:4]=[CH2:3].CSC(=O)[CH2:1]C#[N:2]>>CSC(=O)[CH:1]=C=[N:2][CH2:3][CH2:4]N(C)C
broken C1–H5; formed N2–C3, H5–C4
ΔE = 4.5 kcal/mol, barrier 46.5 kcal/mol

CN(C)[CH:4]=[CH2:3].CSC([CH2:1]C#N)=[O:2]>>CS/C(=[CH:1]\C#N)[O:2][CH2:3][CH2:4]N(C)C
broken C1–H5; formed O2–C3, H5–C4
ΔE = 4.2 kcal/mol, barrier 46.9 kcal/mol

CS[C:1](COC(F)(F)F)=[O:2].C[NH:3]C>>CS[C:1](COC(F)(F)F)([OH:2])[N:3](C)C
broken N3–H4; formed C1–N3, O2–H4
ΔE = -4.7 kcal/mol, barrier 29.6 kcal/mol

CN[CH3:3].CSC(=O)CO[C:1](F)(F)[F:2]>>CN[CH2:3][F:2].CSC(=O)CO[CH:1](F)F
broken C1–F2, C3–H4; formed C1–H4, F2–C3
ΔE = 3.9 kcal/mol, barrier 92.3 kcal/mol

C=C[C:4](OC)=[CH2:3].CSC([CH2:1]C1CC1)=[O:2]>>C=C[C:4](OC)([O:2]/C(SC)=[CH:1]\C1CC1)[CH3:3]
broken C1–H5; formed O2–C4, H5–C3
ΔE = 6.5 kcal/mol, barrier 37.6 kcal/mol

C=C[C:3](OC)=[CH2:2].CSC(=O)[CH2:1]C1CC1>>C=C[C@H:3](OC)[CH2:2][C@@H:1](C(=O)SC)C1CC1
broken C1–H4; formed C1–C2, H4–C3
ΔE = -17.2 kcal/mol, barrier 79.0 kcal/mol

C1=NOC[N:4]=[CH:3]1.NC(=O)C(=[CH2:1])[SH:2]>>NC(=O)C([CH2:1][CH:3]1C=NOC[NH:4]1)=[S:2]
broken S2–H5; formed C1–C3, H5–N4
ΔE = -23.1 kcal/mol, barrier 6.8 kcal/mol

C1=NOC[N:3]=[CH:2]1.C=C(C(N)=O)[SH:1]>>C=C(C(N)=O)[S:1][CH:2]1C=NOC[NH:3]1
broken S1–H4; formed S1–C2, H4–N3
ΔE = -17.0 kcal/mol, barrier 22.3 kcal/mol

C1=NO[CH2:4]N=[CH:3]1.NC(=O)[C:2](S)=[CH2:1]>>NC(=O)[C@H:2](S)[CH2:1][C@H:3]1C=NO[CH:4]=N1
broken C4–H5; formed C1–C3, C2–H5
ΔE = -32.4 kcal/mol, barrier 31.2 kcal/mol

C1=NO[CH2:3]N=C1.NC(C(S)=[CH2:1])=[O:2]>>N/C(=C(\S)[CH2:1][CH:3]1N=CC=NO1)[OH:2]
broken C3–H4; formed C1–C3, O2–H4
ΔE = -13.1 kcal/mol, barrier 55.3 kcal/mol

C(=[O:3])[OH:4].CS[C:1](CC1CCC1)=[O:2]>>CS[C:1](CC1CCC1)([OH:2])[O:3]C=[O:4]
broken O4–H5; formed C1–O3, O2–H5
ΔE = 2.9 kcal/mol, barrier 19.0 kcal/mol

C=C[C@]([C@@H](O)Cl)([NH2:1])[SH:2]>>C=C[C@]([C@@H](O)Cl)([NH3+:1])[S-:2]
broken S2–H3; formed N1–H3
ΔE = 16.0 kcal/mol, barrier 32.1 kcal/mol

C=C[C@](N)(S)[C@@H:1]([OH:2])[Cl:3]>>C=CC(N)(S)[CH:1]=[O:2].[ClH:3]
broken C1–Cl3, O2–H4; formed Cl3–H4
ΔE = 13.6 kcal/mol, barrier 37.0 kcal/mol

C=C[C@:1]([C@@H](O)Cl)([NH2:2])[SH:3]>>C=C[C:1](C(O)Cl)=[NH:2].[SH2:3]
broken C1–S3, N2–H4; formed S3–H4
ΔE = 14.8 kcal/mol, barrier 47.0 kcal/mol

N[C@:2](S)(C=[CH2:1])[C@H:3](Cl)[OH:4]>>Cl[CH:3]=[O:4].N/[C:2](S)=C/[CH3:1]
broken C2–C3, O4–H5; formed C1–H5
ΔE = 10.5 kcal/mol, barrier 51.0 kcal/mol

N[C@@]([C@@H](O)Cl)([CH:2]=[CH2:1])[SH:3]>>N[C@@]1([C@@H](O)Cl)[C@@H:2]([CH3:1])[S:3]1
broken S3–H4; formed C1–H4, C2–S3
ΔE = -8.3 kcal/mol, barrier 56.9 kcal/mol

N[C@@](S)([C@H](Cl)[OH:3])[CH:2]=[CH2:1]>>N[C@@]1(S)[C@H](Cl)[O:3][C@@H:2]1[CH3:1]
broken O3–H4; formed C1–H4, C2–O3
ΔE = 9.1 kcal/mol, barrier 72.7 kcal/mol

CO[CH:4]=[CH2:3].CSC([CH2:1]CCl)=[O:2]>>CO[CH:4]([O:2]/C(SC)=[CH:1]\CCl)[CH3:3]
broken C1–H5; formed O2–C4, H5–C3
ΔE = -0.5 kcal/mol, barrier 36.2 kcal/mol

CO[CH:4]=[CH2:3].C[S:2][C:1](=O)CCCl>>CO[CH:4]([S:2]C)[CH2:3][C:1](=O)CCCl
broken C1–S2; formed C1–C3, S2–C4
ΔE = -15.3 kcal/mol, barrier 42.9 kcal/mol

CO[CH:4]=[CH2:3].CSC([CH2:1]CCl)=[O:2]>>CO[CH2:4][CH2:3][O:2]/C(SC)=[CH:1]\CCl
broken C1–H5; formed O2–C3, H5–C4
ΔE = 8.9 kcal/mol, barrier 52.4 kcal/mol

CO[CH:5]=[CH2:4].ClCC[C:1](S[CH3:3])=[O:2]>>CO[C@H:5]1[CH2:3]S[C@:1](CCCl)([OH:2])[CH2:4]1
broken C3–H6; formed C1–C4, O2–H6, C3–C5
ΔE = -21.4 kcal/mol, barrier 65.7 kcal/mol

CO[CH:3]=[CH2:2].CSC(=O)C[CH2:1]Cl>>CO[CH2:3][CH2:2][CH:1](Cl)CC(=O)SC
broken C1–H4; formed C1–C2, H4–C3
ΔE = -23.3 kcal/mol, barrier 92.1 kcal/mol